Calculated reactions, lowest barriers found (gas phase, no zero-point energy; reactants and products apart)

reaction, reaction energy, barrier (kJ/mol)
C=C1OCC1CO>>C=O.CC1=CCO1  101 ± 1  188 ± 1
C=C1OCC1CO>>C=C1COC1=C.O  53 ± 1  301 ± 1
C=C1OCC1CO>>C=C=CCO.C=O  116 ± 1  347 ± 2
C=C1OCC1CO>>OC[C@@]12CO[C@@H]1C2  75 ± 1  360 ± 1
C=C1OCC1CO>>C=C=C(CO)CO  35 ± 1  382 ± 1
C=C1OCC1CO>>C=C1CCO1.C=O  86 ± 1  395 ± 1
Cc1ccc(C[OH2+])cc1>>CC1=CCC(CO)=C[CH+]1  22 ± 2  98 ± 2
Cc1ccc(C[OH2+])cc1>>C[C+]1C=CC(CO)C=C1  27 ± 2  117 ± 2
C=CC(C)(CC)COCl>>C=O.CC/C(C)=C\CCl  -98 ± 3  202 ± 9
C=CC(C)(CC)COCl>>C/C=C(/C)COCl.C=C  102 ± 3  248 ± 3
C=CC(C)(CC)COCl>>C/C=C(\C)COCl.C=C  99 ± 3  248 ± 3
N#CC1(/C=C\F)NCO1>>C=O.N#CC(=N)/C=C\F  -10 ± 3  158 ± 3
N#CC1(/C=C\F)NCO1>>C=N.N#CC(=O)/C=C\F  -6 ± 3  158 ± 3
CC(CC=O)OC(=O)CC(=O)O>>C=C(O)OC(C)CC=O.O=C=O  70 ± 2  143 ± 2
CC(CC=O)OC(=O)CC(=O)O>>C[C@@H]1C=CO[C@](O)(CC(=O)O)O1  42 ± 2  190 ± 2
CC(CC=O)OC(=O)CC(=O)O>>C=CCC=O.O=C(O)CC(=O)O  80 ± 2  220 ± 2
CC(CC=O)OC(=O)CC(=O)O>>C=CO.C=COC(=O)CC(=O)O  150 ± 2  258 ± 2
CC(CC=O)OC(=O)CC(=O)O>>C/C=C/C=O.O=C(O)CC(=O)O  53 ± 2  265 ± 2
CC(CC=O)OC(=O)CC(=O)O>>CC(CC=O)O/C(O)=C/C(=O)O  32 ± 2  267 ± 2
CC(CC=O)OC(=O)CC(=O)O>>CC(CC=O)OC(=O)C=C(O)O  28 ± 2  278 ± 2
CC(CC=O)OC(=O)CC(=O)O>>CC(O)CC=O.O=C=CC(=O)O  131 ± 2  292 ± 2
CC(CC=O)OC(=O)CC(=O)O>>CC(=O)OC(C)CC=O.O=C=O  -36 ± 2  315 ± 2
C#CN1CCN1.O=CC1=C(Br)C1>>O=CC12CC1(Br)C=[C-][N+]21CCN1  -162 ± 4  50 ± 4
C#CN1CCN1.O=CC1=C(Br)C1>>C#CN1CC[NH+]1CC(Br)=C=C[O-]  -1 ± 4  97 ± 4
C#CC1(SCO)BN1>>C#C/C([BH-]=N)=[S+]/CO  69 ± 2  101 ± 3
C#CC1(SCO)BN1>>C#CC1(S)BN1.C=O  87 ± 2  234 ± 2
C#CC1(SCO)BN1>>C=C1OCSC12BN2  -109 ± 2  252 ± 2
C#CC1(SCO)BN1>>B=NC(=C=C)SCO  -70 ± 2  293 ± 3
[BH3-][NH+]=C=NCC=O>>BN/C=N/CC=O  -193 ± 2  52 ± 2
[BH3-][NH+]=C=NCC=O>>[BH3-]Nc1[nH+]cco1  -134 ± 2  194 ± 2
[BH3-][NH+]=C=NCC=O>>[BH3-][NH+]=C=N/C=C/O  22 ± 2  277 ± 2
C=C(P)CC(F)C/C(C)=N/C>>CC1=C[C@@H](F)C[C@](C)(P)N1C  -52 ± 3  197 ± 3
C=C(P)CC(F)C/C(C)=N/C>>C=C(P)C/C=C/C(C)=N/C.F  57 ± 3  257 ± 3
C=C(P)CC(F)C/C(C)=N/C>>CN[C@@]1(C)CC(P)=C[C@H](F)C1  -55 ± 3  269 ± 3
C=C(P)CC(F)C/C(C)=N/C>>C=C(P)CC(F)/C=C(\C)NC  18 ± 3  271 ± 3
C=C(P)CC(F)C/C(C)=N/C>>C=C1C[C@@H](F)C[C@H](C)N(C)P1  -66 ± 3  302 ± 3
C=C(P)CC(F)C/C(C)=N/C>>C=C(CCC/C(C)=N/C)PF  -85 ± 3  355 ± 3
CC(C)OC(=O)CCN>>CC(C)O/C(O)=C/CN  98 ± 3  223 ± 3
CC(C)OC(=O)CCN>>C=CC.NCCC(=O)O  79 ± 3  224 ± 3
CC(C)OC(=O)CCN>>CC(C)OC1(O)CCN1  122 ± 3  262 ± 3
CC(C)OC(=O)CCN>>CC(C)O.O=C1CCN1  113 ± 3  264 ± 3
CC(C)OC(=O)CCN>>CC(C)O.NCC=C=O  180 ± 3  327 ± 3
CC(C)OC(=O)CCN>>CC(C)=O.NCC[C]O  327 ± 3  448 ± 3
CC(=N)/C(F)=C1\CN1>>CC1=C(F)C(=N)CN1  -157 ± 2  125 ± 2
CC(=N)/C(F)=C1\CN1>>C/C(N)=C(\F)C1=CN1  118 ± 2  212 ± 2
CC(=N)/C(F)=C1\CN1>>C/C(N)=C(\F)C1=NC1  -25 ± 2  284 ± 3
CC(=N)/C(F)=C1\CN1>>C/C(N)=C(/F)C1=NC1  -25 ± 2  290 ± 3
CC(=N)/C(F)=C1\CN1>>C/C([NH-])=C(\F)C1C=[NH+]1  170 ± 9  372 ± 2
CC(=N)/C(F)=C1\CN1>>C.N#C/C(F)=C1\CN1  51 ± 2  449 ± 2
O=C(Cl)[C@@H]1CCNC[C@H]1O>>Cl.O=C=C1CCNCC1O  125 ± 3  158 ± 3
O=C(Cl)[C@@H]1CCNC[C@H]1O>>O=CCNCC/C=C(/O)Cl  144 ± 3  186 ± 3
O=C(Cl)[C@@H]1CCNC[C@H]1O>>O.O=C(Cl)C1=CCNCC1  52 ± 3  263 ± 3
O=C(Cl)[C@@H]1CCNC[C@H]1O>>O[C@]1(Cl)O[C@@H]2CNCC[C@H]21  136 ± 3  305 ± 3
O=C(Cl)[C@@H]1CCNC[C@H]1O>>O.O=C(Cl)C1C=CNCC1  43 ± 3  329 ± 3
O=C(Cl)[C@@H]1CCNC[C@H]1O>>O[C@@H]1CNCC[C@H]1Cl.[C-]#[O+]  42 ± 3  331 ± 3
O=C(Cl)[C@@H]1CCNC[C@H]1O>>O/C(Cl)=C1/CCNCC1O  81 ± 3  342 ± 3
O=C(Cl)[C@@H]1CCNC[C@H]1O>>CNCCC(C=O)C(=O)Cl  70 ± 3  361 ± 9
O=C(Cl)[C@@H]1CCNC[C@H]1O>>C=NC[C@@H](O)[C@@H](C)C(=O)Cl  73 ± 3  464 ± 3